[1,5] hydrogen shift, calculated reaction energy (electronic energies, gas phase; closed-shell steps only)

(reaction energy; kcal/mol)
CCC(=O)/C(S)=N/C(N)=N/C | CCC(=O)C(=S)/N=C(/N)NC | -8.7 ± 0.8
CC/N=C(/C#CO)CS | CCNC(=C=C=O)CS | -32.2 ± 0.6
CC#CC(N[SiH3])=C(N)N | CC=C=C(N[SiH3])C(=N)N | -4.4 ± 0.6
C[C@@H](O)[C@](C=N)(N=N)NO | C[C@@H](O)[C@](C=N)(N=[NH2+])N[O-] | 25.6 ± 2.1
CN[SiH]1C=NC(OC)=C1F | CN[Si]1=CN=C(OC)C1F | 16.2 ± 0.7
C1=CCON=C1 | C1=CNOC=C1 | 9.3 ± 0.4
C=NC/C(=N/C)C(C)N | C=NC/C(=N/[CH2-])C(C)[NH3+] | 51.7 ± 0.6
C=C1C=C(C)OSC2=C1C2 | CC1=CC(C)=C2C=C2SO1 | 3.2 ± 0.7
C/C(C=O)=C(\C)C(C)F | C=C(/C(C)=C\O)C(C)F | 8.2 ± 0.6
C=C=C1C=NC(CF)N1 | C=Cc1cnc(CF)[nH]1 | -39.5 ± 0.6
C=C(C)/C(F)=C(/C)N | C=C(N)C(F)=C(C)C | 0.6 ± 0.6
OSC#CC1=C(Cl)CCO1 | OSC=C=C1OCC=C1Cl | -2.4 ± 0.7
C/N=N/C=C(/C)Br | C=C(Br)/C=N/NC | 1.5 ± 0.5
O=C(CCl)C1=NC1 | O/C(CCl)=C1C=N\1 | 18.0 ± 0.5
Cc1ccc(/C=C/Br)cc1 | CC1C=CC(=C=CBr)C=C1 | 42.1 ± 0.7